Loss of carbon dioxide, calculated barrier and reaction energy (gas phase, electronic energies; products apart; closed-shell steps only; from a machine-learned potential, ±3 kJ/mol)

(barrier, reaction energy; kJ/mol)
C=CC(S/C=C/Br)C(=O)O → C/C=C/S/C=C/Br.O=C=O: 196, -37
C=CSC(C=C)C(=O)O → C=CS/C=C/C.O=C=O: 191, -37
C=CC(S/C=C/C(C)=O)C(=O)O → C/C=C/S/C=C/C(C)=O.O=C=O: 191, -40
C=CC(S/C=C/CCO)C(=O)O → C/C=C/S/C=C/CCO.O=C=O: 195, -36
C=CC(S/C=C/C(C)=O)C(=O)O → C=CCS/C=C/C(C)=O.O=C=O: 317, -34
C=CC(CC(=O)O)S/C=C/P(C)C → C=CC(C)S/C=C/P(C)C.O=C=O: 341, -25
C=CC(CC)S/C=C/CC(=O)O → C=CC(CC)S/C=C/C.O=C=O: 324, -26
C=CC(CC(=O)O)S/C=C\Cl → C=CC(C)S/C=C\Cl.O=C=O: 331, -20
C=CC(S/C=C/N)C(=O)O → C/C=C/S/C=C/N.O=C=O: 189, -32
O=C(O)CCC(=O)Oc1ccccc1 → CCC(=O)Oc1ccccc1.O=C=O: 339, -21
N#CC(O)OC=O → N=C=CO.O=C=O: 284, 51
C=CCS/C=C\CC(=O)O → C=CCSCC=C.O=C=O: 207, -10